Isomers by computed energy, kJ/mol (gas phase, no zero-point energy; best shapes found; from a machine-learned potential)

C=C1CC(C)(P)/C(=C\Br)S1 < C[C@@]12P[C@]1(CBr)S[C@@H]1C[C@@H]12 < C[C@@]1(P)/C(=C\Br)S[C@@H]2C[C@@H]21 < CC(P)(C(=S)CBr)C1C=C1 < CC(P)(/C(S)=C\Br)C1C=C1
0, 23 ± 3, 38 ± 3, 217 ± 3, 246 ± 3

---

C=CC(=O)CNC=O < C[C@@H]1C(=O)C=N[C@@H]1O < C=CC(=O)C/N=C/O < C=C[C@@H]1C=N[C@H](O)O1 < C=NC(O)CC=C=O < C=CC1(O)CN1C=O < C=C=C(O)C/N=C/O
0, 13 ± 2, 62 ± 2, 76 ± 2, 118 ± 2, 131 ± 2, 163 ± 2

---

C=C(/C(C)=N\N)N(C)N < C/C(N=N)=C(/C)N(C)N < C[C@@H](N=N)[C@]1(C)NN1C
0, 22 ± 3, 52 ± 3

---

CC(C)(O)F < COC(C)F < CC(C)OF
0, 63 ± 1, 360 ± 1

---

O=C1SCCOC1Br < C=CSC(O)C(=O)Br < OC1=C(Br)OCCS1 < C=COC(Br)C(O)=S < O=C=C(Br)OCCS
0, 45 ± 2, 65 ± 2, 84 ± 2, 165 ± 2

---

CCN1C(=N)CN(N)C1O < CCN(C#N)C(O)N(C)N < CCN1[C]NCN(N)C1O
0, 69 ± 3, 128 ± 3